Isomers by computed energy, kJ/mol (electronic energies, gas phase; best shapes found; from a machine-learned potential, ±3 kJ/mol)

isomer,energy
CO[C@H](F)[C@@H](S)CC#N,0
CO[C@H](F)[C@@H]1CC(=N)S1,33
CO[C@H](F)[C@@H]1C[C]NS1,176

---

isomer,energy
CCCC(=O)SCC(C)O,0
CCC[C@]1(O)C[C@@H](O)CS1,6
CC[C@@H]1SC[C@H](O)C[C@@H]1O,9
CCCC(=O)CC(O)CS,25

---

isomer,energy
C/C=N/C(/C=C/F)=C/C,0
C=C/N=C1\[C@H](C)[C@H]1CF,95
C/C=N/C1=C(C)C1CF,133

---

isomer,energy
CNC(=O)CC(=O)N=[N+]=[N-],0
CNC(=O)Cc1nnno1,58
CNC1(N=[N+]=[N-])CC(=O)O1,109